Lowest calculated barriers found (electronic energies, gas phase; relative to separate molecules; products apart, ions in contact)

**P.[SiH3][SiH2]Cl**
1. [H][H].[SiH3][SiH](P)Cl; barrier 220 ± 1 kJ/mol; energy change -9 ± 1 kJ/mol
2. P[SiH2][SiH2]Cl.[H][H]; barrier 251 ± 1 kJ/mol; energy change -8 ± 1 kJ/mol
**O=P(O)(O)O.[SiH3]Cl**
1. O[P+](O)(O)O[SiH3].[Cl-]; barrier 27 ± 2 kJ/mol; energy change -33 ± 2 kJ/mol
2. O[PH](O)(O)O[SiH2]Cl; barrier 72 ± 2 kJ/mol; energy change -8 ± 2 kJ/mol
**C#CC[SiH2]Cl.c1ccncc1**
1. Cl[SiH2]CC1=C[C@@H]2C=C[C@H]1N=C2; barrier 144 ± 3 kJ/mol; energy change -54 ± 3 kJ/mol
2. Cl[SiH2]CC1=C[C@@H]2C=C[C@H]1C=N2; barrier 146 ± 3 kJ/mol; energy change -54 ± 3 kJ/mol
3. C#CC[Si@@H](Cl)[C@@H]1C=CCC=N1; barrier 177 ± 3 kJ/mol; energy change -2 ± 3 kJ/mol
4. Cl[SiH2]C=C=CC1CC=CC=N1; barrier 198 ± 3 kJ/mol; energy change 17 ± 3 kJ/mol
5. C#CC[SiH](Cl)C1C=CNC=C1; barrier 248 ± 3 kJ/mol; energy change -6 ± 3 kJ/mol
6. C#C[C@@H]([SiH2]Cl)[C@@H]1C=CCC=N1; barrier 286 ± 4 kJ/mol; energy change 43 ± 3 kJ/mol
**CN(C)[SiH2]Cl.c1ccncc1**
1. CN(C)[Si@@H](Cl)[C@H]1C=CCN=C1; barrier 163 ± 3 kJ/mol; energy change 1 ± 3 kJ/mol
2. CN(C)[Si@@H](Cl)[C@@H]1C=CCN=C1; barrier 167 ± 3 kJ/mol; energy change 0 ± 3 kJ/mol
3. CN(C)[Si@@H](Cl)[C@H]1C=CCC=N1; barrier 173 ± 3 kJ/mol; energy change 0 ± 3 kJ/mol
4. CN(C)[SiH](Cl)N1C=CC=CC1; barrier 179 ± 3 kJ/mol; energy change -60 ± 3 kJ/mol
5. CN(C)[SiH](Cl)N1C=CCC=C1; barrier 203 ± 3 kJ/mol; energy change -72 ± 3 kJ/mol
6. CN(C)[Si@@H](Cl)[C@@H]1C=CN=CC1; barrier 405 ± 4 kJ/mol; energy change 3 ± 3 kJ/mol
**FC(F)[SiH2]Cl.c1ccncc1**
1. FC(F)[Si@@H](Cl)[C@@H]1C=CCN=C1; barrier 160 ± 3 kJ/mol; energy change -2 ± 3 kJ/mol
2. FC(F)[Si@@H](Cl)[C@H]1C=CCN=C1; barrier 162 ± 3 kJ/mol; energy change -1 ± 3 kJ/mol
3. FC(F)[Si@@H](Cl)[C@H]1C=CCC=N1; barrier 165 ± 3 kJ/mol; energy change -4 ± 3 kJ/mol
4. FC(F)[Si@@H](Cl)[C@@H]1C=CCC=N1; barrier 175 ± 3 kJ/mol; energy change -1 ± 3 kJ/mol
5. FC(F)[SiH](Cl)N1C=CCC=C1; barrier 190 ± 3 kJ/mol; energy change -67 ± 3 kJ/mol
6. FC(F)[SiH](Cl)C1C=CNC=C1; barrier 233 ± 3 kJ/mol; energy change -12 ± 3 kJ/mol
7. FC(F)([SiH2]Cl)C1C=CCC=N1; barrier 294 ± 4 kJ/mol; energy change 8 ± 3 kJ/mol
**N[SiH2]Cl.c1ccncc1**
1. N[Si@@H](Cl)[C@@H]1C=CCN=C1; barrier 173 ± 3 kJ/mol; energy change -3 ± 3 kJ/mol
2. N[Si@@H](Cl)[C@H]1C=CCC=N1; barrier 177 ± 3 kJ/mol; energy change -3 ± 3 kJ/mol
3. N[SiH](Cl)N1C=CCC=C1; barrier 190 ± 3 kJ/mol; energy change -73 ± 3 kJ/mol
4. Cl[SiH2]NC1C=CNC=C1; barrier 258 ± 3 kJ/mol; energy change 48 ± 3 kJ/mol
5. Cl[SiH2]NC1C=CN=CC1; barrier 299 ± 3 kJ/mol; energy change 68 ± 3 kJ/mol
6. Cl[SiH2]NC1C=CC=NC1; barrier 324 ± 3 kJ/mol; energy change 71 ± 3 kJ/mol
**Cl[SiH2]C1CCC1.c1ccncc1**
1. Cl[Si@@H](C1CCC1)[C@@H]1C=CCN=C1; barrier 180 ± 4 kJ/mol; energy change -4 ± 4 kJ/mol
2. Cl[SiH](C1CCC1)N1C=CCC=C1; barrier 212 ± 4 kJ/mol; energy change -69 ± 4 kJ/mol
3. Cl[SiH2][C@@H]1CC[C@@H]1N1C=CCC=C1; barrier 327 ± 4 kJ/mol; energy change 38 ± 4 kJ/mol
**NC[SiH2]Cl.c1ccncc1**
1. NC[Si@@H](Cl)[C@H]1C=CCN=C1; barrier 171 ± 3 kJ/mol; energy change -5 ± 3 kJ/mol
2. NC[Si@@H](Cl)[C@H]1C=CCC=N1; barrier 181 ± 3 kJ/mol; energy change -1 ± 3 kJ/mol
3. NC[SiH](Cl)N1C=CCC=C1; barrier 215 ± 3 kJ/mol; energy change -72 ± 3 kJ/mol
4. Cl[SiH2]CNC1C=CC=CN1; barrier 218 ± 3 kJ/mol; energy change 37 ± 3 kJ/mol
5. NC[SiH](Cl)C1C=CNC=C1; barrier 259 ± 3 kJ/mol; energy change -4 ± 3 kJ/mol
6. Cl[SiH2]CNC1C=CC=NC1; barrier 291 ± 3 kJ/mol; energy change 62 ± 3 kJ/mol
**Cl[SiH2]C1CC1.c1ccncc1**
1. Cl[Si@@H](C1CC1)[C@H]1C=CCN=C1; barrier 169 ± 3 kJ/mol; energy change -6 ± 3 kJ/mol
2. Cl[Si@@H](C1CC1)[C@@H]1C=CCC=N1; barrier 175 ± 3 kJ/mol; energy change -1 ± 3 kJ/mol
3. Cl[Si@@H](C1CC1)[C@H]1C=CCC=N1; barrier 178 ± 3 kJ/mol; energy change -1 ± 3 kJ/mol
4. Cl[SiH](C1CC1)N1C=CCC=C1; barrier 203 ± 3 kJ/mol; energy change -74 ± 3 kJ/mol
5. Cl[SiH2]C1(C2C=CCC=N2)CC1; barrier 271 ± 3 kJ/mol; energy change 30 ± 3 kJ/mol
6. Cl[Si@@H](C1CC1)[C@H]1C=NC=CC1; barrier 273 ± 3 kJ/mol; energy change 0 ± 3 kJ/mol
7. Cl[SiH2][C@@H]1C[C@@H]1[C@@H]1C=CCN=C1; barrier 316 ± 3 kJ/mol; energy change 41 ± 3 kJ/mol
8. Cl[SiH2][C@@H]1C[C@@H]1N1C=CCC=C1; barrier 354 ± 3 kJ/mol; energy change 46 ± 3 kJ/mol
9. Cl[SiH2]C1(C2C=CNC=C2)CC1; barrier 365 ± 3 kJ/mol; energy change 23 ± 3 kJ/mol
**CS(=O)[SiH2]Cl.c1ccncc1**
1. CS(=O)[SiH](Cl)C1C=CCN=C1; barrier 154 ± 3 kJ/mol; energy change -7 ± 3 kJ/mol
2. CS(=O)[SiH](Cl)C1C=CCC=N1; barrier 154 ± 3 kJ/mol; energy change -6 ± 3 kJ/mol
3. CS(=O)[SiH](Cl)C1C=CNC=C1; barrier 220 ± 3 kJ/mol; energy change -16 ± 3 kJ/mol
4. C[S+](OC1C=CC=NC1)[SiH-]Cl; barrier 284 ± 3 kJ/mol; energy change 148 ± 3 kJ/mol
**S[SiH2]Cl.c1cc[nH]c1**
1. S[Si@@H](Cl)[C@@H]1C=CCN1; barrier 133 ± 2 kJ/mol; energy change -11 ± 2 kJ/mol
2. Cl.[S-][SiH2][NH+]1C=CC=C1; barrier 154 ± 2 kJ/mol; energy change 160 ± 2 kJ/mol
3. S[SiH](Cl)n1cccc1.[H][H]; barrier 200 ± 2 kJ/mol; energy change -44 ± 2 kJ/mol
**CC#C[SiH2]Cl.c1cc[nH]c1**
1. CC1=C([SiH2]Cl)[C@@H]2C=C[C@H]1N2; barrier 119 ± 3 kJ/mol; energy change -1 ± 3 kJ/mol
2. CC#C[Si@@H](Cl)[C@H]1C=CCN1; barrier 155 ± 3 kJ/mol; energy change -9 ± 3 kJ/mol
3. C=C=C([SiH2]Cl)C1CC=CN1; barrier 199 ± 3 kJ/mol; energy change 27 ± 3 kJ/mol
4. C/C(=C\[SiH2]Cl)C1C=CN=C1; barrier 205 ± 3 kJ/mol; energy change -43 ± 3 kJ/mol
5. C=C=C([SiH2]Cl)C1C=CNC1; barrier 208 ± 3 kJ/mol; energy change 34 ± 3 kJ/mol
6. CC(=C=[SiH]Cl)C1CC=CN1; barrier 213 ± 3 kJ/mol; energy change 106 ± 3 kJ/mol
7. C/C=C(\[SiH2]Cl)C1C=CN=C1; barrier 216 ± 3 kJ/mol; energy change -36 ± 3 kJ/mol
8. CC(=C=[SiH]Cl)C1C=CNC1; barrier 224 ± 3 kJ/mol; energy change 115 ± 3 kJ/mol
9. C/C(=C\[SiH2]Cl)n1cccc1; barrier 243 ± 3 kJ/mol; energy change -114 ± 3 kJ/mol